Calculated reactions, lowest barriers found (gas phase, electronic energies; reactants and products apart; machine-learned potential, ±0.6 kcal/mol)

{"reactant": "CC1(Cl)C=C(Cl)SCN1", "reactions_kcal_mol": [{"product": "CC1=NCSC(Cl)=C1.Cl", "barrier": 16.0, "reaction_energy": 10.2, "type": "loss of hydrogen chloride"}, {"product": "C=NC(C)(Cl)/C=C(\\S)Cl", "barrier": 43.4, "reaction_energy": 21.3}, {"product": "C/C(Cl)=C\\C(=S)Cl.C=N", "barrier": 43.5, "reaction_energy": 36.9, "type": "retro-[4+2] cycloaddition"}]}


{"reactant": "C[C@]1(F)NC=C[C@@H]1N", "reactions_kcal_mol": [{"product": "Cc1[nH]ccc1N.F", "barrier": 38.6, "reaction_energy": -2.6, "type": "loss of hydrogen fluoride"}, {"product": "CC1=NC=CC1N.F", "barrier": 43.1, "reaction_energy": 13.3, "type": "loss of hydrogen fluoride"}, {"product": "C[C@]1(F)[N-]C=C[C@@H]1[NH3+]", "barrier": 51.0, "reaction_energy": 46.0, "type": "[1,4] hydrogen shift"}, {"product": "C[C@]1(F)NC[C@@H]2N[C@@H]21", "barrier": 83.8, "reaction_energy": 12.1}, {"product": "CC(F)/C(N)=C\\C=N", "barrier": 88.6, "reaction_energy": 6.8}]}


{"reactant": "N#CC1(O)CC1.OC=C=C=CP", "reactions_kcal_mol": [{"product": "N=C(C(=C=CP)C=O)C1(O)CC1", "barrier": 15.3, "reaction_energy": -30.9, "type": "addition"}, {"product": "O[C@H]1C#C[C@@H](P)C(C2(O)CC2)=N1", "barrier": 30.1, "reaction_energy": 3.2, "type": "[4+2] cycloaddition"}, {"product": "N#CC1(OC(P)C=C=CO)CC1", "barrier": 56.4, "reaction_energy": -16.3, "type": "addition"}, {"product": "N#CC1(OC(=C=CP)CO)CC1", "barrier": 58.0, "reaction_energy": -21.2, "type": "addition"}]}